Calculated reaction path (gas phase, no zero-point energy; machine-learned potential, ±0.6 kcal/mol)

C=CC1NC(=O)NC1=O → C=CC1NC(O)=NC1=O ([1,3] hydrogen shift)

15
reactant, positions in Å
O 3.242 0.445 -0.206
C 2.077 0.404 0.092
N 1.231 -0.667 0.078
C -0.142 -0.322 0.391
C -0.004 1.159 0.776
O -0.872 1.878 1.191
N 1.309 1.484 0.548
C -1.087 -0.516 -0.754
C -2.207 -1.226 -0.652
H 1.503 -1.508 -0.397
H -0.506 -0.862 1.266
H 1.707 2.390 0.721
H -0.816 -0.033 -1.686
H -2.880 -1.337 -1.488
H -2.481 -1.704 0.279

15
transition state, 54.9 kcal/mol above the reactant
O 3.130 0.792 -0.065
C 1.925 0.469 0.154
N 1.205 -0.643 0.047
C -0.183 -0.318 0.392
C -0.071 1.192 0.795
O -0.993 1.856 1.182
N 1.253 1.536 0.607
C -1.130 -0.526 -0.743
C -2.254 -1.229 -0.628
H 1.515 -1.484 -0.403
H -0.510 -0.880 1.269
H 2.518 1.905 0.379
H -0.872 -0.041 -1.677
H -2.937 -1.334 -1.457
H -2.523 -1.706 0.306

15
product, 17.9 kcal/mol relative to the reactant
O 3.040 0.722 -0.106
C 1.769 0.666 0.250
N 1.157 -0.536 0.185
C -0.254 -0.304 0.460
C -0.211 1.196 0.866
O -1.160 1.807 1.276
N 1.086 1.685 0.675
C -1.133 -0.545 -0.722
C -2.219 -1.314 -0.676
H 1.489 -1.251 -0.437
H -0.593 -0.888 1.316
H 3.319 1.639 0.012
H -0.859 -0.030 -1.636
H -2.853 -1.441 -1.540
H -2.507 -1.819 0.236

Bond lengths, start to saddle to product (Å; atoms in order): N7-H12 1.00, 1.34, 2.33; O1-H12 2.65, 1.35, 0.96


C=NSC1CP(N)O1 → C=CSN=C.NP=O (retro-[2+2] cycloaddition)

15
reactant, positions in Å
C -1.380 3.110 -0.355
N -1.102 2.078 0.338
S -0.971 0.598 -0.475
C -0.333 -0.384 0.888
C -0.215 -1.853 0.461
P 1.617 -1.642 0.662
N 2.060 -1.465 -0.940
O 1.044 -0.146 1.193
H -1.515 3.106 -1.436
H -1.486 4.050 0.173
H -0.947 -0.170 1.760
H -0.671 -2.546 1.163
H -0.550 -2.080 -0.549
H 1.506 -0.898 -1.568
H 3.046 -1.387 -1.122

15
transition state, 33.3 kcal/mol above the reactant
C -1.854 3.110 0.124
N -1.428 2.021 0.633
S -1.342 0.687 -0.411
C -0.598 -0.424 0.628
C -0.259 -1.735 0.172
P 1.690 -1.274 0.543
N 2.541 -1.560 -0.856
O 1.359 0.243 0.433
H -2.137 3.231 -0.921
H -1.936 3.965 0.783
H -0.663 -0.180 1.679
H -0.540 -2.548 0.828
H -0.434 -1.928 -0.881
H 2.504 -0.926 -1.639
H 3.205 -2.312 -0.922

15
product, -2.0 kcal/mol relative to the reactant
C -0.611 2.469 1.065
N -1.017 1.282 1.309
S -0.933 0.168 0.031
C -1.512 -1.233 0.893
C -1.477 -2.469 0.395
P 2.369 0.609 -0.477
N 2.380 -0.277 -1.866
O 1.925 1.978 -0.798
H -0.199 2.796 0.114
H -0.667 3.177 1.882
H -1.922 -0.996 1.866
H -1.883 -3.291 0.964
H -1.055 -2.686 -0.577
H 2.067 0.088 -2.754
H 2.641 -1.249 -1.854

Changing bonds at start, saddle and product (Å; atoms numbered as listed): C4-O8 1.43, 2.08, 5.00; C5-P6 1.85, 2.04, 5.00